Computed reactions and their energies (electronic energies, gas phase; reactants and products apart; ±2 kJ/mol)

Br.CC(=O)NCCl

| product | reaction energy (kJ/mol) | kind |
|---|---|---|
| CC(O)(Br)NCCl | 16 | addition |

COC(=O)CCl.S

| product | reaction energy (kJ/mol) | kind |
|---|---|---|
| COC(O)(S)CCl | 11 | addition |
| CO.O=C(S)CCl | 41 |  |
| CCl.COC(=O)S | -5 |  |
| COC(CCl)OS | 103 | addition |